Isomers by computed energy, eV (gas phase, no zero-point energy; best shapes found; machine-learned potential, ±0.03 eV)

C/C=N/C(/N=C/S)=C(\C)ON < C/C=N/C1=N[C@H](S)[C@]1(C)ON < C=C(ON)C(S)N=C=NCC < C/C=N/C1=[NH+][C@H]([S-])[C@]1(C)ON
0.00, 0.10, 0.18, 0.76